Lowest calculated barriers found (gas phase, no zero-point energy; machine-learned potential)

reaction, barrier, reaction energy (kJ/mol)
ClC12CN1CN2>>C=NCC(=N)Cl,81 ± 2,-132 ± 2
ClC12CN1CN2>>ClCC1=NCN1,218 ± 9,-101 ± 2